Lowest calculated barriers found (electronic energies, gas phase; reactants and products apart; from a machine-learned potential)

**BO.FCBr**
- OBC(F)Br.[H][H]: barrier 44.8 ± 0.3 kcal/mol, reaction energy 0.8 ± 0.3 kcal/mol
- FC[OH+][BH2-]Br: barrier 53.3 ± 0.3 kcal/mol, reaction energy -1.7 ± 0.4 kcal/mol
- [OH2+][BH2-]C(F)Br: barrier 54.0 ± 0.4 kcal/mol, reaction energy 10.2 ± 0.3 kcal/mol  (addition)
- CBr.OBF: barrier 56.7 ± 0.4 kcal/mol, reaction energy -58.6 ± 0.3 kcal/mol
- CF.OBBr: barrier 58.2 ± 0.4 kcal/mol, reaction energy -34.2 ± 0.3 kcal/mol
- BOCBr.F: barrier 69.5 ± 0.4 kcal/mol, reaction energy -0.1 ± 0.3 kcal/mol

---

**BO.N#Cc1ccc(CBr)cc1**
- N#CC1=CC(BO)C(CBr)=CC1: barrier 43.6 ± 0.8 kcal/mol, reaction energy -2.8 ± 0.8 kcal/mol  (addition)
- N#CC1=CCC(CBr)=CC1BO: barrier 45.4 ± 0.8 kcal/mol, reaction energy -1.7 ± 0.8 kcal/mol  (addition)
- OBN=C=C1C=CC(CBr)=CC1: barrier 49.0 ± 0.9 kcal/mol, reaction energy 2.2 ± 0.8 kcal/mol  (addition)
- N=C=C1C=CC(CBr)=CC1BO: barrier 65.7 ± 0.9 kcal/mol, reaction energy 23.5 ± 0.9 kcal/mol  (addition)
- BOC1CC(C#N)=CC=C1CBr: barrier 65.8 ± 0.8 kcal/mol, reaction energy 16.5 ± 0.8 kcal/mol  (addition)

---

**BO.CS(=O)(=O)CBr**
- C[SH](=O)(CBr)OBO: barrier 31.9 ± 0.6 kcal/mol, reaction energy 7.2 ± 0.6 kcal/mol  (addition)
- CBr.CS(=O)OBO: barrier 56.8 ± 0.6 kcal/mol, reaction energy -39.8 ± 0.6 kcal/mol
- CS(=O)CBr.OBO: barrier 57.1 ± 0.6 kcal/mol, reaction energy -37.6 ± 0.6 kcal/mol
- BOCS(C)(=O)=O.Br: barrier 69.4 ± 0.6 kcal/mol, reaction energy 5.4 ± 0.6 kcal/mol
- C[OH+][BH2-]OS(=O)CBr: barrier 70.3 ± 0.6 kcal/mol, reaction energy 0.8 ± 0.6 kcal/mol